Computed reactions, easiest found (gas phase, no zero-point energy; products apart; ±2 kJ/mol)

reaction, barrier, reaction energy (kJ/mol)
OC1NCOCN1 -> NCOCNC=O | 179 | -22
OC1NCOCN1 -> C1=NCOCN1.O | 188 | 41
OC1NCOCN1 -> NCOC/N=C\O | 273 | 21
OC1NCOCN1 -> C=NC(O)NCO | 275 | 49
OC1NCOCN1 -> O=C1NCOCN1.[H][H] | 398 | 25